Calculated reactions (gas phase, no zero-point energy; reactants and products apart; from a machine-learned potential, ±0.6 kcal/mol)

reactant: N[C:2]1=[CH:1]CC1.[ClH:3]
product: N[C:2]1([Cl:3])CC[CH2:1]1
bonds: broken Cl3-H4; formed C1-H4, C2-Cl3
barrier: 6.6 kcal/mol
reaction energy: -23.0 kcal/mol

reactant: C1C[CH:1]=C1[NH2:2].[ClH:3]
product: C1C[CH2:1]C1=[NH:2].[ClH:3]
bonds: broken N2-H4, Cl3-H5; formed C1-H5, H4-Cl3
barrier: 6.6 kcal/mol
reaction energy: -4.7 kcal/mol

reactant: N[C:2]1=[CH:1]CC1.[ClH:3]
product: N[C@@H:2]1CC[C@H:1]1[Cl:3]
bonds: broken Cl3-H4; formed C1-Cl3, C2-H4
barrier: 43.4 kcal/mol
reaction energy: -19.3 kcal/mol

reactant: CC(C)(C)[C:2]1=[CH:1]CC1.[ClH:3]
product: CC(C)(C)[C:2]1([Cl:3])CC[CH2:1]1
bonds: broken Cl3-H4; formed C1-H4, C2-Cl3
barrier: 27.9 kcal/mol
reaction energy: -21.3 kcal/mol

reactant: CC(C)(C)[C:2]1=[CH:1]CC1.[ClH:3]
product: CC(C)(C)[C@H:2]1CC[C@@H:1]1[Cl:3]
bonds: broken Cl3-H4; formed C1-Cl3, C2-H4
barrier: 36.6 kcal/mol
reaction energy: -22.4 kcal/mol

reactant: CC(C)(C)[C:1]1=CC[CH2:2]1.[ClH:3]
product: CC(C)(C)/[CH:1]=C/C[CH2:2][Cl:3]
bonds: broken C1-C2, Cl3-H4; formed C1-H4, C2-Cl3
barrier: 65.6 kcal/mol
reaction energy: -23.8 kcal/mol

reactant: CC(C)(C)C1=[CH:1][CH2:2]C1.[ClH:3]
product: CC(C)(C)/C(C[CH3:2])=[CH:1]/[Cl:3]
bonds: broken C1-C2, Cl3-H4; formed C1-Cl3, C2-H4
barrier: 67.5 kcal/mol
reaction energy: -23.4 kcal/mol

reactant: C[C:2]#CC1=[CH:1]CC1.[ClH:3]
product: C[CH:2]=C=C1CC[CH:1]1[Cl:3]
bonds: broken Cl3-H4; formed C1-Cl3, C2-H4
barrier: 32.9 kcal/mol
reaction energy: -16.3 kcal/mol

reactant: C[C:2]#CC1=[CH:1]CC1.[ClH:3]
product: C[C:2](=C=C1CC[CH2:1]1)[Cl:3]
bonds: broken Cl3-H4; formed C1-H4, C2-Cl3
barrier: 32.9 kcal/mol
reaction energy: -15.2 kcal/mol

reactant: CC#C[C:2]1=[CH:1]CC1.[ClH:3]
product: CC#C[C:2]1([Cl:3])CC[CH2:1]1
bonds: broken Cl3-H4; formed C1-H4, C2-Cl3
barrier: 34.0 kcal/mol
reaction energy: -17.9 kcal/mol

reactant: C[C:2]#[C:1]C1=CCC1.[ClH:3]
product: C/[CH:2]=[C:1](\C1=CCC1)[Cl:3]
bonds: broken Cl3-H4; formed C1-Cl3, C2-H4
barrier: 38.2 kcal/mol
reaction energy: -28.2 kcal/mol

reactant: CC#C[C:2]1=[CH:1]CC1.[ClH:3]
product: CC#C[C@H:2]1CC[C@@H:1]1[Cl:3]
bonds: broken Cl3-H4; formed C1-Cl3, C2-H4
barrier: 40.5 kcal/mol
reaction energy: -20.3 kcal/mol

reactant: C[C:2]#[C:1]C1=CCC1.[ClH:3]
product: C/[C:2](=[CH:1]\C1=CCC1)[Cl:3]
bonds: broken Cl3-H4; formed C1-H4, C2-Cl3
barrier: 43.1 kcal/mol
reaction energy: -29.7 kcal/mol